Computed reactions and barriers (electronic energies, gas phase; products apart; from a machine-learned potential, ±0.7 kcal/mol)

reactant: CC[C:1](C(=O)C(=O)Br)([OH:2])[OH:3]
product: CC[C:1](C(=O)C(=O)Br)=[O:3].[OH2:2]
bonds: broken C1–O2, O3–H4; formed O2–H4
reaction energy: +11.5 kcal/mol
barrier: 45.2 kcal/mol

reactant: CC[C:1](O)([OH:2])[C:3](=O)C(Br)=[O:4]
product: CC[C:1](O)=[O:2].O=[C:3]=C(Br)[OH:4]
bonds: broken C1–C3, O2–H5; formed O4–H5
reaction energy: +31.2 kcal/mol
barrier: 45.5 kcal/mol

reactant: CCC(O)(C(=O)[C:2](Br)=[O:3])[OH:1]
product: CC[C@]1(O)C(=O)[C@@:2](Br)([OH:3])[O:1]1
bonds: broken O1–H4; formed O1–C2, O3–H4
reaction energy: +14.5 kcal/mol
barrier: 56.3 kcal/mol

reactant: O=C(C(O)(O)C[CH3:1])[C:2](=O)[Br:3]
product: O=C1C(O)(O)C[CH2:1][C:2]1=O.[BrH:3]
bonds: broken C1–H4, C2–Br3; formed C1–C2, Br3–H4
reaction energy: +8.5 kcal/mol
barrier: 62.3 kcal/mol